[1,5] shift of a group, calculated (gas phase, electronic energies; closed-shell steps only; from a machine-learned potential, ±0.6 kcal/mol)

(reaction energy, barrier; kcal/mol)
C=C(Br)/N=C1\SC1F>>F/C=C1\N=C(Br)CS1  -23.4  28.7
CC1=C(C#N)N=CC1C>>CC1=CC(C)N=C1C#N  -1.2  41.0
CC1C/C1=N\N=C\F>>C/C=C1/CC(F)N=N1  -31.1  41.6
C#CC1=NC(S)(Br)C(=N)C1>>N=C1CC(=C=CBr)N=C1S  -7.5  42.6
CCC1=NC(CC)C(Cl)=C1>>CCC1=CC(Cl)(CC)C=N1  5.8  43.6
CC1=C(C#N)N=CC1C>>CC1(C)C=CN=C1C#N  3.2  44.0
C=C1N=C(OC#CC)SN1>>CC#COC(=S)/N=C1/CN1  23.6  47.8
OCC1=C=C(Cl)CC=C1>>OCC1=CC(Cl)CC#C1  14.4  48.3
CCC1=NC(CC)C(Cl)=C1>>CCc1cc(Cl)cn1CC  -5.2  56.8
C=C1C(C)SCN1C>>CC1C/C1=[N+](\C)C[S-]  53.9  67.1
CC1C(=O)CN(N)/C1=N\C#N>>C/C=C1/N=C=NC(=O)CN1N  38.4  82.7
C=C(C#N)C1=NC1CC>>CCC/C(C#N)=C1C=N\1  10.8  104.2